Reactions found by calculation (gas phase, electronic energies; reactants and products apart; closed-shell steps only; from a machine-learned potential)

CB(C)/[CH:1]=C\[OH:2] → CB(C)[CH2:1]C=[O:2] ([1,3] hydrogen shift): broken O2-H3; formed C1-H3; barrier 2.13 ± 0.02 eV, ΔE = -0.10 ± 0.02 eV

Br[C:2]1=C(C=[O:1])C1.CC(C)(C)[CH2:3]F → CC(C)(C)[C@H:3](F)[C@:2]1(Br)C/C1=C/[OH:1] (addition): broken C3-H4; formed O1-H4, C2-C3; barrier 2.37 ± 0.04 eV, ΔE = -1.46 ± 0.04 eV

Br[C:2]1=C(C=[O:1])C1.CC(C)(CF)[CH3:3] → CC(C)(CF)[CH2:3][C:2]1(Br)C/C1=C/[OH:1] (addition): broken C3-H4; formed O1-H4, C2-C3; barrier 2.41 ± 0.04 eV, ΔE = -1.34 ± 0.04 eV

CC(C)(C)[CH2:3][F:4].O=C[C:1]1=[C:2](Br)C1 → CC(C)(C)[CH2:3][C@@:2]1(Br)C[C@@:1]1(C=O)[F:4] (two become one): broken C3-F4; formed C1-F4, C2-C3; barrier 2.81 ± 0.04 eV, ΔE = -1.94 ± 0.04 eV

CSN1[C@H](C)SC[C@H:2]([OH:3])[CH2:1]1 → CSN(C(C)SC[CH:2]=[O:3])[CH3:1] (rearrangement): broken C1-C2, O3-H4; formed C1-H4; barrier 4.19 ± 0.03 eV, ΔE = 0.62 ± 0.03 eV

CS[S:3][C:2](C)(CN)[CH2:1]C → C/[CH:1]=[C:2](\C)CN.CS[SH:3] (fragmentation): broken C1-H4, C2-S3; formed S3-H4; barrier 2.71 ± 0.03 eV, ΔE = 1.13 ± 0.03 eV

CCC(C)(CN)[S:1][S:2][CH3:3] → CCC(C)(CN)[SH:1].[S:2]=[CH2:3] (fragmentation): broken S1-S2, C3-H4; formed S1-H4; barrier 3.16 ± 0.03 eV, ΔE = 1.44 ± 0.03 eV

CS[S:4][C:3](C)(CN)[CH2:2][CH3:1] → CS[S:4][CH2:2][C:3](C)(CN)[CH3:1] (rearrangement): broken C1-C2, C3-S4; formed C1-C3, C2-S4; barrier 3.74 ± 0.03 eV, ΔE = 0.09 ± 0.03 eV

CC[C:1](C)(SSC)[CH2:2][NH2:3] → CC[CH:1](C)SSC.[CH2:2]=[NH:3] (fragmentation): broken C1-C2, N3-H4; formed C1-H4; barrier 4.59 ± 0.03 eV, ΔE = 1.02 ± 0.03 eV

O=[C:1]=C1OCS[CH2:2][S:3]1 → O=[C:1]1C(=[S:3])OCS[CH2:2]1 ([1,3] shift of a group): broken C2-S3; formed C1-C2; barrier 1.98 ± 0.09 eV, ΔE = -0.71 ± 0.02 eV

O=[C:1]=C1O[CH2:2]SCS1 → [O-]/[CH:1]=C1/O[CH:2]=[S+]CS1 ([1,4] hydrogen shift): broken C2-H3; formed C1-H3; barrier 2.53 ± 0.02 eV, ΔE = 0.88 ± 0.03 eV

O=[C:1]=[C:2]1OCS[CH2:3][S:4]1 → C1O[C:2](=[S:4])[CH2:3]S1.[O+]#[C-:1] (loss of carbon monoxide): broken C1-C2, C3-S4; formed C2-C3; barrier 2.73 ± 0.09 eV, ΔE = -0.97 ± 0.02 eV

O=C=C1OC[S:1][CH2:2][S:3]1 → O=C=C1OC[S:1][S+:3]1[CH2-:2] ([1,2] shift of a group): broken S1-C2; formed S1-S3; barrier 2.95 ± 0.09 eV, ΔE = 1.85 ± 0.02 eV

C(=[O:1])=[C:2]1SCS[CH2:4][O:3]1 → C([OH:1])#[C:2]SCS[CH:4]=[O:3] (rearrangement): broken C2-O3, C4-H5; formed O1-H5; barrier 3.23 ± 0.03 eV, ΔE = 0.72 ± 0.02 eV

CCOC(C)C(/C=[CH:1]/C)=[CH:2]\C → CCO[C@H](C)C1=C[C@H:1](C)[C@H:2]1C (ring closure (ring of 4)): formed C1-C2; barrier 1.93 ± 0.02 eV, ΔE = 0.40 ± 0.02 eV

C/C=C/C(=[CH:1]/C)[CH:2](C)[O:3][CH2:4]C → C/C=C/C([CH2:1]C)=[CH:2]\C.C[CH:4]=[O:3] (loss of acetaldehyde): broken C2-O3, C4-H5; formed C1-H5; barrier 2.16 ± 0.02 eV, ΔE = 0.24 ± 0.02 eV

COCC[CH:4]=[CH2:3].N/C(=[CH:1]/F)[CH2:2]S → COCC[CH2:4][CH2:3][CH:1](F)/C(N)=[CH:2]/S (addition): broken C2-H5; formed C1-C3, H5-C4; barrier 1.44 ± 0.04 eV, ΔE = -1.43 ± 0.04 eV

COCC[CH:4]=[CH2:3].F/[CH:2]=C(\CS)[NH2:1] → COCC[CH2:4][CH2:3][CH:2](F)C(CS)=[NH:1] (addition): broken N1-H5; formed C2-C3, H5-C4; barrier 1.72 ± 0.04 eV, ΔE = -1.39 ± 0.04 eV

COCC[CH:3]=[CH2:2].F/C=C(\CS)[NH2:1] → COCC[CH2:3][CH2:2][NH:1]/C(=C/F)CS (addition): broken N1-H4; formed N1-C2, H4-C3; barrier 2.72 ± 0.04 eV, ΔE = -0.84 ± 0.04 eV

CCC(C)(C[NH2:1])/[C:2](C)=[C:3](/C)N → CC[C@]1(C)C[NH:1][C@:3](C)(N)[C@@H:2]1C (rearrangement): broken N1-H4; formed N1-C3, C2-H4; barrier 2.74 ± 0.03 eV, ΔE = -0.71 ± 0.03 eV